Easiest reactions found, calculated (gas phase, no zero-point energy; closed-shell steps only; ±0.4 kcal/mol)

{"reactant": "CCC/C([O-])=C\\C(C)=O", "reactions_kcal_mol": [{"product": "CCCC(O)=C=C(C)[O-]", "barrier": 67.7, "reaction_energy": 42.2, "type": "[1,3] hydrogen shift"}, {"product": "C=C([O-])CC(=O)CCC", "barrier": 70.1, "reaction_energy": 18.1, "type": "[1,3] hydrogen shift"}, {"product": "CCC/C(=C\\[O-])C(C)=O", "barrier": 126.1, "reaction_energy": 1.2}]}